Loss of hydrogen cyanide: 6 computed examples (gas phase, electronic energies; products apart; machine-learned potential, ±0.03 eV)

reaction energy in eV
- CCC#COC=N → C#N.CCC=C=O: -0.89
- CCC1(N(C#N)C=N)CCO1 → C#N.CCC1(N=C=N)CCO1: 0.59
- C[BH2-][S+](C)C#N → C#N.CBSC: -0.96
- C=NC1CCC1=C=NC → C#N.C/N=C/C1=CCC1: -0.29
- C=NC(=C=S)C(C)O → C#N.CC(O)C#CS: 0.75
- C=NCC1=C(O)NC1C → C#N.C=C1[C@@H](C)N[C@@H]1O: 0.17